Loss of acetaldehyde, calculated (gas phase, no zero-point energy; closed-shell steps only; from a machine-learned potential)

(barrier; kJ/mol)
C/C=C(/OC)C(=O)C(C)O>>CC=O.CCC(=C=O)OC  240 ± 2
C=COC(C)CCC>>C/C=C/CC.CC=O  197 ± 1
CC(=O)C(C)(Cl)C(C)(C)Br>>C=C(Cl)C(C)(C)Br.CC=O  356 ± 3
C=COC(C)CCC>>C=CCCC.CC=O  202 ± 1
CCON(C=O)CC>>CC/N=C\O.CC=O  228 ± 2
CC/C(C)=C\COC(C)=O>>CC/C(C)=C\C=O.CC=O  313 ± 2